[1,5] hydrogen shift: 6 computed examples (electronic energies, gas phase; closed-shell steps only; ±0.03 eV)

barrier in eV
- C/C(F)=C1/CCCC1=S → C=C(F)C1=C(S)CCC1: 1.11
- CC/N=C(/Cl)C=S → C/C=N/C(Cl)=C\S: 1.10
- C/C=C/C(N)=C=N → CC/C=C(/N)C#N: 1.51
- N=C/C(C(N)=S)=C(\N)ON → N=C(ON)/C(=C\N)C(N)=S: 1.64
- CC1=NC(C)COC1=S → CC1=NC(C)=C(S)OC1: 2.81
- C=C=C=C(O)C(C)N → CC#CC(=O)C(C)N: 1.97